N=CS with 4 partners: lowest calculated barriers found (gas phase, electronic energies; relative to separate molecules; products apart, ions in contact; machine-learned potential, ±0.5 kcal/mol)

barrier and reaction energy in kcal/mol
trimethylamine → C[NH+](C)C.N=C[S-]   -7   -8
nitric acid → NC=S.O=[N+]([O-])O   -9   -11
methyl vinyl ether → COC(C)NC=S   19   -34
formic acid → NC(S)OC=O   9   -11